Calculated relative energies of isomers, kcal/mol (gas phase, electronic energies; best shapes found)

CCC1(Cl)CCP1  0.0
C=CC(P)(Cl)CC  8.4 ± 0.5
CC[C@]1(P)C[C@@H]1Cl  14.2 ± 0.5

---

C[Si@@H]1CP[C@@](O)([C@H](O)S)C1  0.0
C[Si@H](CP)CC(=O)[C@H](O)S  5.3 ± 0.7
C[SiH](CP)C/C(O)=C(\O)S  15.9 ± 0.7

---

ONc1ccco1  0.0
C#CCC(=O)NO  13.3 ± 0.5
C#C/C=C(/O)NO  30.0 ± 0.5

---

C=C[C@]1(O)OC=C[C@H]1CC  0.0
C/C=C(O)\C(=C\C=O)CC  0.9 ± 0.4
C=C/C(O)=C(/CC)CC=O  2.8 ± 0.4
C=C(CC)/C(O)=C\CC=O  4.2 ± 0.4
CC[C@]1(CC=O)C(=O)[C@@H]1C  16.4 ± 0.4

---

C=C1OC=NC1C  0.0
C=C/C(C)=N/C=O  3.7 ± 0.5
C=C=C(C)NC=O  14.3 ± 0.5
C=C=C(C)/N=C/O  23.5 ± 0.5
CC#CCOC=N  30.0 ± 0.5

---

F[C]C1=COCC1=S  0.0
FC12C=C1C(=S)CO2  6.8 ± 0.6
FC1=C2C(=S)COC12  12.7 ± 0.6
F[C@H]1C2=C([S-])C=[O+][C@@H]21  16.3 ± 2.1